Loss of hydrogen bromide, calculated barrier and reaction energy (gas phase, no zero-point energy; products apart; closed-shell steps only; from a machine-learned potential)

(barrier, reaction energy; kcal/mol)
- O=C(Br)CCF → Br.O=C=CCF: 41.8 ± 0.4, 28.5 ± 0.5
- CCC(=O)Br → Br.CC=C=O: 42.2 ± 0.4, 31.3 ± 0.4
- CSC(=N)C(N)Br → Br.CSC(=N)C=N: 25.8 ± 0.5, 18.6 ± 0.5
- CC#CCC(=O)Br → Br.CC#CC=C=O: 44.5 ± 0.5, 26.7 ± 0.5
- C[SiH](F)Br → Br.C=[SiH]F: 84.8 ± 0.3, 83.6 ± 0.3
- COCC(=O)Br → Br.COC=C=O: 49.8 ± 0.5, 39.6 ± 0.5
- CCCC(=O)Br → Br.CCC=C=O: 40.7 ± 0.5, 31.1 ± 0.5
- ONCBr → Br.C=NO: 31.4 ± 0.3, 10.4 ± 0.3
- C=CCC(=O)Br → Br.C=CC=C=O: 41.6 ± 0.5, 25.9 ± 0.5
- C=C(Br)CC(=O)OC=O → Br.C#CCC(=O)OC=O: 70.2 ± 0.6, 33.0 ± 0.7
- C=CCCC(=O)Br → Br.O=C1C=CCC1: 49.1 ± 0.5, 2.5 ± 0.5
- O=CC/C=C/Br → Br.C#CCC=O: 74.8 ± 0.5, 30.9 ± 0.5
- C=C(Br)CC(=O)OC=O → Br.C=C=CC(=O)OC=O: 67.7 ± 0.6, 25.5 ± 0.7
- CCC(=O)Br → Br.O=C1CC1: 78.1 ± 0.4, 51.7 ± 0.4
- CP(C)CC(=O)Br → Br.CP1CC(=O)C1: 64.1 ± 0.5, 22.3 ± 0.6
- O=C=C1[C@@H](Br)C[Si@H]2SP12 → Br.O=C=C1C=C[SiH]2SP12: 36.7 ± 0.6, 12.8 ± 0.7
- O=C(Br)Cc1cccs1 → Br.O=C=Cc1cccs1: 42.6 ± 0.7, 27.7 ± 0.7
- O=C(Br)CCO → Br.O=C=CCO: 36.1 ± 0.4, 30.8 ± 0.5
- COCCC(=O)Br → Br.COCC=C=O: 43.1 ± 0.5, 29.8 ± 0.5